Calculated reactions and barriers (electronic energies, gas phase; reactants and products apart; closed-shell steps only)

reactant: NC/N=[C:1]1\[S:2][C@H:3]2O[C@@H:4]12
product: NCN=[C:1]=[CH:4]O[CH:3]=[S:2]
bonds: broken C1-S2, C3-C4
barrier: 147 ± 2 kJ/mol
reaction energy: 20 ± 2 kJ/mol

reactant: C=C(C)/C(=C/C(CC(F)F)=[O:1])[OH:2]
product: C=C(C)C(/C=C(/CC(F)F)[OH:1])=[O:2]
bonds: broken O2-H3; formed O1-H3
barrier: 16 ± 4 kJ/mol
reaction energy: 6 ± 4 kJ/mol

reactant: CC(/C(O)=[CH:1]/C(=O)CC(F)F)=[CH2:2]
product: CC1=C(O)[CH:1](C(=O)CC(F)F)[CH2:2]1
bonds: formed C1-C2
barrier: 245 ± 4 kJ/mol
reaction energy: 84 ± 4 kJ/mol

reactant: C[C:3](/C(=[CH:1]/C(=O)CC(F)F)[OH:2])=[CH2:4]
product: C[C:3]1([CH3:4])C(=[O:2])[CH:1]1C(=O)CC(F)F
bonds: broken O2-H5; formed C1-C3, C4-H5
barrier: 284 ± 4 kJ/mol
reaction energy: 118 ± 4 kJ/mol

reactant: C=C(C)/C(=[CH:1]/C(=O)CC(F)F)[OH:2]
product: C=C(C)C([CH2:1]C(=O)CC(F)F)=[O:2]
bonds: broken O2-H3; formed C1-H3
barrier: 292 ± 4 kJ/mol
reaction energy: 24 ± 4 kJ/mol

reactant: COC(=O)CC(/C=C(/CN)[OH:2])=[O:1]
product: COC(=O)C/C(=C/C(CN)=[O:2])[OH:1]
bonds: broken O2-H3; formed O1-H3
barrier: 16 ± 4 kJ/mol
reaction energy: -4 ± 4 kJ/mol

reactant: O=C[C@@H]1[C@H:1]2C=C[C@@H:2]12
product: O=CC1[CH:1]=CC=[CH:2]1
bonds: broken C1-C2
barrier: 126 ± 9 kJ/mol
reaction energy: -193 ± 1 kJ/mol

reactant: O=C[C@@H:2]1[C@H:1]2C=C[C@H:3]21
product: O=C[C:2]1=[CH:1]C=C[CH2:3]1
bonds: broken C1-C3, C2-H4; formed C3-H4
barrier: 238 ± 1 kJ/mol
reaction energy: -219 ± 1 kJ/mol

reactant: C1=C[C@H]2[C@@H]1[C@@H:1]2C=[O:2]
product: C1=C[C@H]2[C@@H]1/[C:1]2=C\[OH:2]
bonds: broken C1-H3; formed O2-H3
barrier: 317 ± 1 kJ/mol
reaction energy: 80 ± 1 kJ/mol

reactant: C=C(C)[C@H]1[C@@H:1]2C=C[C@H:2]12
product: C=C(C)C1[CH:1]=CC=[CH:2]1
bonds: broken C1-C2
barrier: 124 ± 9 kJ/mol
reaction energy: -190 ± 1 kJ/mol

reactant: C=C(C)[C@H:2]1[C@H:1]2[C@@H:3]1C=[CH:4]2
product: C=C(C)/[CH:2]=[C:1]1\[CH:3]=C[CH2:4]1
bonds: broken C1-H5, C2-C3; formed C4-H5
barrier: 237 ± 9 kJ/mol
reaction energy: -94 ± 1 kJ/mol

reactant: C=C(C)[C@H:2]1[C@@H:1]2C=[CH:4][C@@H:3]21
product: C=C(C)[C:2]1=[CH:3][CH2:4]C=[CH:1]1
bonds: broken C1-C3, C2-H5; formed C4-H5
barrier: 290 ± 1 kJ/mol
reaction energy: -214 ± 1 kJ/mol

reactant: C=C(C)[C@H:2]1[C@@H:1]2C=C[C@@H:3]21
product: C=C(C)[CH2:2][C:1]1=[CH:3]C=C1
bonds: broken C1-H4, C2-C3; formed C2-H4
barrier: 296 ± 9 kJ/mol
reaction energy: 67 ± 1 kJ/mol

reactant: CC(=O)CCC(=O)/[CH:1]=C/[OH:2]
product: CC(=O)CCC(=O)[CH2:1]C=[O:2]
bonds: broken O2-H3; formed C1-H3
barrier: 251 ± 2 kJ/mol
reaction energy: -14 ± 2 kJ/mol

reactant: CC(=O)CCC(=[O:1])/[CH:2]=C/O
product: CC(=O)CCC([OH:1])=[C:2]=CO
bonds: broken C2-H3; formed O1-H3
barrier: 294 ± 2 kJ/mol
reaction energy: 127 ± 2 kJ/mol

reactant: CC(=O)CCC(/C=C/[OH:2])=[O:1]
product: CC(=O)CC/C(=C\C=[O:2])[OH:1]
bonds: broken O2-H3; formed O1-H3
barrier: 304 ± 2 kJ/mol
reaction energy: -5 ± 2 kJ/mol

reactant: CC(=O)CCC(=O)/[CH:1]=[CH:2]/[OH:3]
product: CC(=O)CCC(=O)[C:1]#[CH:2].[OH2:3]
bonds: broken C1-H4, C2-O3; formed O3-H4
barrier: 351 ± 2 kJ/mol
reaction energy: 146 ± 2 kJ/mol

reactant: O=C(/C=C/O)C[CH2:1][C:2](=O)[CH3:3]
product: O=C(/C=C/O)C[CH:1]=[C:2]=O.[CH4:3]
bonds: broken C1-H4, C2-C3; formed C3-H4
barrier: 380 ± 2 kJ/mol
reaction energy: 124 ± 2 kJ/mol

reactant: C[CH:1]=[C:2]=NC=O.O=[C:3]=[C:4]1CNS1
product: C[C@H:1]1/[C:2](=N/C=O)[C@@:4]2(CNS2)[C:3]1=O
bonds: formed C1-C3, C2-C4
barrier: 34 ± 4 kJ/mol
reaction energy: -199 ± 4 kJ/mol

reactant: CC[C@@]1(N)OC=C[C@@:1]2([NH2:2])[C@@H]1[CH2:3]2
product: CC[C@@]1(N)OC=C[C:1](=[NH:2])[C@@H]1[CH3:3]
bonds: broken C1-C3, N2-H4; formed C3-H4
barrier: 227 ± 9 kJ/mol
reaction energy: -81 ± 3 kJ/mol